Computed barriers for different R in [R]CCCN (electronic energies, gas phase; closed-shell steps only; lowest routes found; from a machine-learned potential)

R = acetyl: CC(=O)CCCN → C=N.CCC(C)=O

barrier, eV
CSCCCN → C=N.CCSC: 3.68 ± 0.09
CCCCN → C=N.CCC: 3.72 ± 0.09
NCCCCCO → C=N.CCCCO: 3.72 ± 0.09
NCCCC(F)F → C=N.CCC(F)F: 3.73 ± 0.09
NCCCC(=O)O → C=N.CCC(=O)O: 3.82 ± 0.09
NCCC[SiH3] → C=N.CC[SiH3]: 4.54 ± 0.02
NCCCC1CCC1 → C=N.CCC1CCC1: 4.55 ± 0.02
CP(C)CCCN → C=N.CCP(C)C: 4.56 ± 0.02
CC(=O)CCCCN → C=N.CCCC(C)=O: 4.56 ± 0.02
CCCCCN → C=N.CCCC: 4.56 ± 0.02
CC#CCCCN → C=N.CC#CCC: 4.58 ± 0.02
CC(C)CCCN → C=N.CCC(C)C: 4.58 ± 0.02
NCCCc1cccs1 → C=N.CCc1cccs1: 4.58 ± 0.03
C=CCCCCN → C=CCCC.C=N: 4.59 ± 0.02
NCCCCF → C=N.CCCF: 4.60 ± 0.02
NCCCc1ccc(Cl)cc1 → C=N.CCc1ccc(Cl)cc1: 4.61 ± 0.03
C#CCCCCN → C#CCCC.C=N: 4.61 ± 0.02
NCCCc1ccccc1 → C=N.CCc1ccccc1: 4.61 ± 0.03
NCCCOc1ccccc1 → C=N.CCOc1ccccc1: 4.64 ± 0.03
NCCCOC(F)(F)F → C=N.CCOC(F)(F)F: 4.64 ± 0.03
CC(=O)OCCCN → C=N.CCOC(C)=O: 4.65 ± 0.02
NCCCC(F)(F)F → C=N.CCC(F)(F)F: 4.65 ± 0.02
N#Cc1ccc(CCCN)cc1 → C=N.CCc1ccc(C#N)cc1: 4.65 ± 0.04
CC(=O)CCCN → C=N.CCC(C)=O: 4.68 ± 0.02
NCCCO → C=N.CCO: 4.68 ± 0.02
N#CCCCN → C=N.CCC#N: 4.71 ± 0.02